Calculated reactions, lowest barriers found (gas phase, electronic energies; reactants and products apart)

product, reaction energy, barrier (kJ/mol)

**CC1=CCC=NC1F**
Cc1cccnc1.F	-72 ± 2	192 ± 2
C[C@@H]1C(F)=N[C@H]2C[C@H]21	27 ± 2	266 ± 3
C#CC.C=C/N=C/F	232 ± 2	330 ± 2
C=C1[C@@H](F)N[C@H]2C[C@@H]12	80 ± 2	349 ± 2

**CC/C=[BH-]\C#[O+]**
CCCB=C=O	164 ± 9	216 ± 2

**CC/N=C(/O)COP**
CCNC(=O)COP	-52 ± 2	153 ± 2
CCN=C=O.COP	11 ± 2	350 ± 2

**C#CSC(N)(F)C=N**
N/C(F)=C/NC=C=S	-5 ± 2	117 ± 2
C=C=S.N=CC(=N)F	6 ± 2	125 ± 2
C#CSC(=N)C=N.F	38 ± 2	186 ± 2

**ClC1=NNCO1.O=C=C1SCS1**
OC(=C1SCS1)N1COC(Cl)=N1	-113 ± 4	54 ± 4

**C=NOC(=C)O/C(=C\[SiH3])CN**
C#N.CC(=O)O/C(=C\[SiH3])CN	-232 ± 3	76 ± 3
C=C1ONCC([SiH3])/C(=C\N)O1	-17 ± 3	199 ± 3
C=NOC(C)=O.NC=C=C[SiH3]	8 ± 3	214 ± 3
C=CON=C.NCC(=O)C=[SiH2]	91 ± 3	263 ± 3

**COO/C=C(\SC#N)C(C)C**
C=O.CC(C)C(C=O)SC#N	-219 ± 3	76 ± 3
COO/C=C1\S[C]NC1(C)C	75 ± 3	311 ± 3

**OCOC/C=N\F**
C=O.OC/C=N\F	76 ± 2	212 ± 2
N=C(F)COCO	-199 ± 2	216 ± 2
FNC1COCO1	-3 ± 2	237 ± 2
C=CNF.O=CO	3 ± 2	247 ± 2